Computed reactions, easiest found (gas phase, no zero-point energy; relative to separate molecules; closed-shell steps only; ±0.5 kcal/mol)

# N=CC(=O)ON.S=CCC1CO1

| product | reaction energy (kcal/mol) | barrier (kcal/mol) | kind |
|---|---|---|---|
| N=C[C@H](ON)OS/C=C/[C@@H]1CO1 | 20.1 | 54.2 | addition |

---

# C[C@]12N[C@]1(N)[C@@H]2S

| product | reaction energy (kcal/mol) | barrier (kcal/mol) | kind |
|---|---|---|---|
| C/C(=C\S)C(=N)N | -50.3 | 29.1 |  |
| C[C@@]1(N)C(=N)[C@@H]1S | -15.9 | 61.9 |  |
| C=C1C(S)C1(N)N | -12.0 | 72.7 |  |